Isomers, calculated energies in kJ/mol (gas phase, electronic energies; best shapes found; ±3 kJ/mol)

isomer,energy
C=C1B/C1=C/NC(=O)NN,0
C=C1B/C1=C/OC(=N)NN,103
C=C1B/C1=C/O/C(N)=N\N,108
N=C1OC=C2[BH-]=C2C[NH+]1N,182